Isomers by computed energy, kJ/mol (electronic energies, gas phase; best shapes found; ±2 kJ/mol)

isomer,energy
O=C(F)NNCO,0
NN(CO)C(=O)F,0
OCN1NC1(O)F,148
OC/N=C(\O)NF,184

isomer,energy
C=C(C)/C=C(\CC)CN,0
C=C/C(=C\C(C)C)CN,1
C=CC(C=C(C)C)CN,8
CC(C)=CC1(CN)CC1,23